Calculated barriers (gas phase, electronic energies; relative to separate molecules; closed-shell steps only; from a machine-learned potential)

{
 "reactant": "CN(O)C1=CNO1.CO/C=N/S",
 "reactions_kcal_mol": [
  {
   "product": "CN(O)C(=O)C=[NH2+].CO/C=N/[S-]",
   "barrier": 19.9,
   "error": 0.8
  },
  {
   "product": "CO/C=N/SC1(N(C)O)CNO1",
   "barrier": 25.2,
   "error": 0.8,
   "type": "addition"
  },
  {
   "product": "COCN(S)C1(N(C)O)C=NO1",
   "barrier": 41.2,
   "error": 0.8,
   "type": "addition"
  }
 ]
}

---

{
 "reactant": "C=C(O)CC(=O)Cl",
 "reactions_kcal_mol": [
  {
   "product": "C=C(O)Cl.C=C=O",
   "barrier": 46.5,
   "error": 0.5,
   "type": "loss of ketene"
  },
  {
   "product": "C=C(O)C=C=O.Cl",
   "barrier": 49.0,
   "error": 0.5,
   "type": "loss of hydrogen chloride"
  },
  {
   "product": "O=C1CC(O)(Cl)C1",
   "barrier": 50.8,
   "error": 0.5
  },
  {
   "product": "CC(=O)CC(=O)Cl",
   "barrier": 59.9,
   "error": 0.5,
   "type": "[1,3] hydrogen shift"
  },
  {
   "product": "C=C(O)CCl.[C-]#[O+]",
   "barrier": 75.5,
   "error": 0.5,
   "type": "loss of carbon monoxide"
  },
  {
   "product": "C=C(O)/C=C(\\O)Cl",
   "barrier": 77.2,
   "error": 0.5,
   "type": "[1,3] hydrogen shift"
  },
  {
   "product": "C=C(O)C(Cl)C=O",
   "barrier": 82.3,
   "error": 0.5
  }
 ]
}

---

{
 "reactant": "C#CC1=C(C)C(=O)OC1",
 "reactions_kcal_mol": [
  {
   "product": "C=C=C1COC(=O)C1=C",
   "barrier": 53.3,
   "error": 0.4,
   "type": "[1,5] hydrogen shift"
  },
  {
   "product": "C#CC(C=O)C(C)=C=O",
   "barrier": 64.2,
   "error": 0.4
  },
  {
   "product": "C=C=C(C=O)C(C)=C=O",
   "barrier": 80.5,
   "error": 0.4
  },
  {
   "product": "C#Cc1coc(O)c1C",
   "barrier": 109.9,
   "error": 0.4,
   "type": "[1,5] hydrogen shift"
  }
 ]
}

---

{
 "reactant": "CC(=O)C1COCOO1",
 "reactions_kcal_mol": [
  {
   "product": "CC(=O)C(O)COC=O",
   "barrier": 37.6,
   "error": 2.1
  },
  {
   "product": "CC(=O)[C@H]1CO[C@H](O)O1",
   "barrier": 58.5,
   "error": 0.4
  },
  {
   "product": "C/C(O)=C1/COCOO1",
   "barrier": 72.2,
   "error": 0.4,
   "type": "[1,3] hydrogen shift"
  }
 ]
}

---

{
 "reactant": "N/C(Cl)=C1\\C=CC1N",
 "reactions_kcal_mol": [
  {
   "product": "N/C=C/C=C=C(N)Cl",
   "barrier": 29.8,
   "error": 0.6,
   "type": "ring opening"
  },
  {
   "product": "N=C(Cl)C1=CCC1N",
   "barrier": 66.0,
   "error": 0.6,
   "type": "[1,5] hydrogen shift"
  },
  {
   "product": "NC1=CC=C1C(N)Cl",
   "barrier": 79.6,
   "error": 0.6,
   "type": "[1,5] hydrogen shift"
  },
  {
   "product": "N/C(Cl)=C1\\C[C@H]2N[C@@H]12",
   "barrier": 81.1,
   "error": 0.6
  }
 ]
}

---

{
 "reactant": "C[C@H]1[C@@H](C)C[C@@H]1C=S",
 "reactions_kcal_mol": [
  {
   "product": "C=CC(C)C/C=C/S",
   "barrier": 38.4,
   "error": 0.6
  },
  {
   "product": "C[C@H]1CC=CS[C@H]1C",
   "barrier": 47.2,
   "error": 2.1,
   "type": "[1,3] shift of a group"
  },
  {
   "product": "C=C1[C@@H](CS)C[C@@H]1C",
   "barrier": 57.6,
   "error": 0.6
  },
  {
   "product": "C[C@H]1C/C(=C/S)[C@H]1C",
   "barrier": 60.8,
   "error": 0.6,
   "type": "[1,3] hydrogen shift"
  }
 ]
}

---

{
 "reactant": "C=CC[C@](C)(S)[C@@H](C)O",
 "reactions_kcal_mol": [
  {
   "product": "C=CC.CC(=S)C(C)O",
   "barrier": 39.2,
   "error": 0.6,
   "type": "loss of propene"
  },
  {
   "product": "C[C@@H](O)[C@]1(C)C[C@@H](C)S1",
   "barrier": 52.6,
   "error": 2.1
  },
  {
   "product": "C[C@H]1C[C@@](C)([C@@H](C)O)S1",
   "barrier": 53.2,
   "error": 2.1
  },
  {
   "product": "C=CCC(=C)C(C)O.S",
   "barrier": 61.4,
   "error": 0.7,
   "type": "loss of hydrogen sulfide"
  },
  {
   "product": "C=C/C=C(/C)C(C)O.S",
   "barrier": 67.0,
   "error": 0.8,
   "type": "loss of hydrogen sulfide"
  },
  {
   "product": "C[C@H]1OCCC[C@]1(C)S",
   "barrier": 69.2,
   "error": 0.7
  },
  {
   "product": "C=CCC(C)(S)C=C.O",
   "barrier": 69.4,
   "error": 0.6,
   "type": "loss of water"
  },
  {
   "product": "C.C=CCC(C)(S)C=O",
   "barrier": 88.0,
   "error": 0.6,
   "type": "loss of methane"
  },
  {
   "product": "C=CCC(C)S.CC=O",
   "barrier": 93.6,
   "error": 0.6,
   "type": "loss of acetaldehyde"
  }
 ]
}

---

{
 "reactant": "C=CCSC(=C=O)CO",
 "reactions_kcal_mol": [
  {
   "product": "C=CCC(=O)C(=S)CO",
   "barrier": 32.9,
   "error": 0.6,
   "type": "[3,3] sigmatropic shift"
  },
  {
   "product": "C=CCSC#CO.C=O",
   "barrier": 56.1,
   "error": 0.6,
   "type": "loss of formaldehyde"
  },
  {
   "product": "C=CCSC1COC1=O",
   "barrier": 67.9,
   "error": 0.7
  },
  {
   "product": "C=C=C.O=CC(=S)CO",
   "barrier": 69.5,
   "error": 0.7
  }
 ]
}

---

{
 "reactant": "C=C(S)OCN",
 "reactions_kcal_mol": [
  {
   "product": "C=N.CC(=O)S",
   "barrier": 30.1,
   "error": 0.4
  },
  {
   "product": "C=C=S.NCO",
   "barrier": 38.6,
   "error": 0.4
  },
  {
   "product": "C=C(O)S.C=N",
   "barrier": 43.8,
   "error": 0.4
  },
  {
   "product": "CC(=S)OCN",
   "barrier": 45.1,
   "error": 0.4,
   "type": "[1,3] hydrogen shift"
  }
 ]
}

---

{
 "reactant": "CC[C@](Cl)(ON)[C@@H]1N[C@@H]1C",
 "reactions_kcal_mol": [
  {
   "product": "C[CH-]/[NH+]=C/C(Cl)(CC)ON",
   "barrier": 50.0,
   "error": 0.7,
   "type": "ring opening"
  },
  {
   "product": "CCC(=N)C(Cl)(CC)ON",
   "barrier": 67.3,
   "error": 2.1
  },
  {
   "product": "C.CC[C@](Cl)(ON)[C@H]1C=N1",
   "barrier": 104.2,
   "error": 0.7,
   "type": "loss of methane"
  }
 ]
}

---

{
 "reactant": "C=NOC(=S)CN=C=S",
 "reactions_kcal_mol": [
  {
   "product": "C#N.O=C(S)CN=C=S",
   "barrier": 25.0,
   "error": 0.6,
   "type": "loss of hydrogen cyanide"
  },
  {
   "product": "C=NOC(=C)SSC#N",
   "barrier": 31.1,
   "error": 0.7,
   "type": "[3,3] sigmatropic shift"
  },
  {
   "product": "C=NSC(=O)CN=C=S",
   "barrier": 32.7,
   "error": 2.1,
   "type": "[1,3] shift of a group"
  },
  {
   "product": "C=NO/C(S)=C\\N=C=S",
   "barrier": 54.2,
   "error": 0.6,
   "type": "[1,3] hydrogen shift"
  }
 ]
}

---

{
 "reactant": "COC1BC1",
 "reactions_kcal_mol": [
  {
   "product": "C=CBOC",
   "barrier": 6.7,
   "error": 0.4
  },
  {
   "product": "BC(=C)OC",
   "barrier": 16.4,
   "error": 0.4
  },
  {
   "product": "B/C=C/OC",
   "barrier": 27.4,
   "error": 0.3
  },
  {
   "product": "B1C=C1.CO",
   "barrier": 45.5,
   "error": 0.4,
   "type": "loss of methanol"
  }
 ]
}